Loss of ethylene, calculated (electronic energies, gas phase; products apart; closed-shell steps only; ±0.6 kcal/mol)

reaction energy in kcal/mol
CCOC#C[C@]1(Cl)[C@H]2CN21 → C=C.O=C=C[C@]1(Cl)[C@H]2CN21: -12.4
C=CSC1=C(S)CCC1 → C=C.S=C1CCCC1=S: 22.9
CCP(CC)/C(=C/F)C(C)C → C=C.CC/P=C(\CF)C(C)C: 33.4
CC/C=C/C(C)(CC)CC → C=C.CCC/C=C(\C)CC: 25.8
CCC/N=C(\Cl)C(C)C → C=C.C=NC(Cl)C(C)C: 36.8
CC/N=C/CCC#N → C=C.N#CCCC=N: 22.8